Easiest reactions found, calculated (gas phase, no zero-point energy; reactants and products apart; closed-shell steps only; from a machine-learned potential)

reaction, barrier, reaction energy (kcal/mol)
C=NC(C)(C)OCCl >> CN=C(C)C.O=CCl  40 ± 1  2 ± 1
C=NC(C)(C)OCCl >> CC(C)=NCOCCl  60 ± 1  0 ± 1
C=NC(C)(C)OCCl >> C=C(C)OCCl.C=N  74 ± 1  24 ± 1
C=NC(C)(C)OCCl >> C=NCCl.CC(C)=O  76 ± 1  4 ± 1
O=CON=C=CO >> N#CC(O)OC=O  11 ± 1  -66 ± 1
O=CON=C=CO >> N#CCO.O=C=O  17 ± 1  -82 ± 1
CO[C@H]1C(=N)S[C@H]1C >> CO[C@@H](C#N)[C@H](C)S  61 ± 1  -7 ± 1
C[BH2-]/[NH+]=C(/C)C#CC >> CBNC(C)=C=CC  18 ± 1  -32 ± 1
NC(=O)C1(O)CSOC1=O >> N[C@]1(O)O[C@@]12CSOC2=O  41 ± 1  31 ± 1
NC(=O)C1(O)CSOC1=O >> O=C1N[C@]2(O)OSC[C@]12O  51 ± 1  20 ± 1
NC(=O)C1(O)CSOC1=O >> NC(=O)C(=O)CSO.[C-]#[O+]  52 ± 1  14 ± 1
NC(=O)C1(O)CSOC1=O >> N=C(O)C1(O)CSOC1=O  52 ± 1  14 ± 1
NC(=O)C1(O)CSOC1=O >> N=C=O.OC1=C(O)OSC1  52 ± 1  45 ± 1
NC(=O)C1(O)CSOC1=O >> N.O=C1CSOC1=O.[C-]#[O+]  56 ± 1  36 ± 1
NC(=O)C1(O)CSOC1=O >> O=C1NC(=O)C1(O)CSO  57 ± 1  19 ± 1
CC(O)(S)N=C=C=O >> CC(=O)S.N#CC=O  12 ± 1  -32 ± 1
CC(O)(S)N=C=C=O >> CC(O)([S-])[NH+]=C=C=O  31 ± 1  11 ± 2
CC(O)(S)N=C=C=O >> CC1(O)N=CC(=O)S1  58 ± 2  -57 ± 1
C[C@H]1CCC(=S)[C@@]1(C)CO >> C=O.CC1=C(S)CCC1C  36 ± 1  21 ± 1
C[C@H]1CCC(=S)[C@@]1(C)CO >> C[C@H]1CC[C@H](S)[C@@]1(C)C=O  46 ± 1  -3 ± 1
C[C@H]1CCC(=S)[C@@]1(C)CO >> C=CCC/C(S)=C(\C)CO  58 ± 1  25 ± 1
C[C@H]1CCC(=S)[C@@]1(C)CO >> C=C(CO)C(C)CCC=S  65 ± 1  26 ± 1
C[C@H]1CCC(=S)[C@@]1(C)CO >> C=O.C[C@H]1CCC(=S)[C@@H]1C  94 ± 1  20 ± 1
BrC1C=CP1.C/C(F)=C(/O)P >> C[C@](F)(C(O)=P)[C@H]1C[C@@H](Br)P1  27 ± 1  -32 ± 1
BrC1C=CP1.C/C(F)=C(/O)P >> C[C@](F)(C(=O)P)[C@H]1C[C@H](Br)P1  29 ± 1  -38 ± 1
BrC1C=CP1.C/C(F)=C(/O)P >> C[C@](F)(C(O)=P)[C@@H]1CP[C@@H]1Br  31 ± 1  -28 ± 1
BrC1C=CP1.C/C(F)=C(/O)P >> C[C@H](F)[C@](O)(P)[C@@H]1C=C(Br)P1  48 ± 1  -22 ± 1
CC[C@H](S)[C@@H](O)Br >> Br.CCC(S)C=O  33 ± 1  15 ± 1
CC[C@H](S)[C@@H](O)Br >> CCCS.O=CBr  93 ± 1  16 ± 1
C=C(NC)/C(=C/F)N=O >> CNC1=C(N=O)C(F)C1  26 ± 1  -8 ± 1
C=C(NC)/C(=C/F)N=O >> C/[NH+]=C1/CO[N-]/C1=C\F  46 ± 2  24 ± 2
C=C(NC)/C(=C/F)N=O >> C=[NH+]C(=C)/C(CF)=N\[O-]  48 ± 1  22 ± 2
C=C(NC)/C(=C/F)N=O >> C/N=C(C)\C(=C\F)N=O  62 ± 1  -1 ± 1
C1=C2OCC2O1.OC1CC1(Cl)Cl >> ClC1(Cl)C[C@H]1O[C@@H]1O[C@H]2CO[C@@H]12  23 ± 1  -64 ± 1
O=C=C=CCBr.OCSC1CO1 >> O=C(/C=C/CBr)[C@H]1O[C@H]1SCO  52 ± 2  -42 ± 1